Lowest calculated barriers found (gas phase, no zero-point energy; reactants and products apart; closed-shell steps only)

# C=P.COCc1ccncc1
  COCC1=C[C@H]2CP[C@@H]1C=N2   barrier 13.9 ± 0.8 kcal/mol; energy change -15.1 ± 0.8 kcal/mol  ([4+2] cycloaddition)
  COCC1=C[C@H]2N=C[C@@H]1CP2   barrier 15.1 ± 0.8 kcal/mol; energy change -13.8 ± 0.8 kcal/mol  ([4+2] cycloaddition)
  COCC12C=CN(C=C1)PC2   barrier 28.5 ± 0.8 kcal/mol; energy change 0.5 ± 0.8 kcal/mol  ([4+2] cycloaddition)

# C=CC=C.COCc1ccco1
  C=C[C@H]1C[C@H]2C=C[C@]1(COC)O2   barrier 24.3 ± 0.5 kcal/mol; energy change -10.6 ± 0.5 kcal/mol  ([4+2] cycloaddition)
  COC[C@]12CC=CC[C@H]1C=CO2   barrier 27.1 ± 0.5 kcal/mol; energy change -27.4 ± 0.5 kcal/mol  ([4+2] cycloaddition)
  C=CCCC1C=CO/C1=C/OC   barrier 46.2 ± 0.5 kcal/mol; energy change -4.5 ± 0.5 kcal/mol  (addition)
  C=C=CCC1C=C(COC)OC1   barrier 56.8 ± 0.5 kcal/mol; energy change 7.3 ± 0.5 kcal/mol  (addition)
  C/C=C/Cc1ccoc1COC   barrier 72.8 ± 0.5 kcal/mol; energy change -24.0 ± 0.5 kcal/mol  (addition)

# CC/C(=N\CO)C(C)C
  C=N/C(=C\C)C(C)C.O   barrier 61.5 ± 0.6 kcal/mol; energy change 15.3 ± 0.6 kcal/mol  (loss of water)

# CCC(C)(C)C=N
  C=C.CC(C)=CN   barrier 56.4 ± 0.5 kcal/mol; energy change 27.9 ± 0.5 kcal/mol  (loss of ethylene)
  C=C(C)CC.C=N   barrier 85.4 ± 2.1 kcal/mol; energy change 28.4 ± 0.5 kcal/mol
  C#N.CCC(C)C   barrier 100.7 ± 2.1 kcal/mol; energy change 10.1 ± 0.5 kcal/mol  (loss of hydrogen cyanide)